Loss of hydrogen sulfide: 12 computed examples (electronic energies, gas phase; closed-shell steps only)

barrier in kcal/mol
CC#C[C@H]([C@H](C)CN)[C@@H](N)S → CC#C/C(=C\N)C(C)CN.S: 67 ± 1
O=C1OC/C(=C\SS)C1=O → O=C1OC=C(C=S)C1=O.S: 54 ± 1
C=C(C)NC(F)S → C=C(C)/N=C/F.S: 54 ± 1
CC([SiH3])(S)CCN(O)S → C/C([SiH3])=C\CN(O)S.S: 69 ± 1
CC[C@@H](S)[C@H](C)[C@@H](C)OC → CC/C=C(/C)C(C)OC.S: 69 ± 1
CC#CC(S)CC(C)C → CC#C/C=C/C(C)C.S: 64 ± 2
PC(S)/C=C/Br → P=C/C=C/Br.S: 54 ± 1
SC1(S)CNC1 → S.SC1=CNC1: 63 ± 1
CO/C(=C(/C)S)C1CC1 → C=C=C(OC)C1CC1.S: 89 ± 1
C=C(S)C(C)CF → C#CC(C)CF.S: 84 ± 1
S[C@@H](Br)[C@H]1CCCO1 → Br/C=C1/CCCO1.S: 74 ± 1
SC1(S)CNC1 → S.S=C1CNC1: 45 ± 1